Calculated reactions, lowest barriers found (electronic energies, gas phase; reactants and products apart; from a machine-learned potential, ±2 kJ/mol)

reaction, barrier, reaction energy (kJ/mol)
CC(=S)C1(Br)CN(S)S1 -> C[C@]1(S)SN2C[C@]1(Br)S2 | 135 | -38
BOC1=CCCCO1 -> [BH2-]1OC2=[O+]CCCC12 | 71 | 46
BOC1=CCCCO1 -> BOC(=O)C=C.C=C | 195 | 77
BOC1=CCCCO1 -> BOC(C=C)OC=C | 383 | 98
CN(CN)N(C)CS -> CN(CN)[NH+](C)C[S-] | 113 | 68
CN(CN)N(C)CS -> C=NCS.CNCN | 300 | -3
CN(CN)N(C)CS -> C=N.CNN(C)CS | 352 | 76
CSSNC=S.O=C=C1CC1 -> CSS/N=C/S.O=C=C1CC1 | 70 | 39
CSSNC=S.O=C=C1CC1 -> CSSN(C=S)C1CC1.[C-]#[O+] | 204 | -122